Isomers by computed energy, eV (gas phase, no zero-point energy; best shapes found; machine-learned potential, ±0.02 eV)

| isomer | energy |
|---|---|
| C=C(C#CC(C)N)CN | 0.00 |
| CC1=C=C(C(C)N)NC1 | 0.37 |
| CC(=C=C1CC1N)CN | 0.77 |

| isomer | energy |
|---|---|
| COC1(F)C=C1Br | 0.00 |
| COC1=CC1(F)Br | 0.02 |
| COC1(Br)C=C1F | 0.38 |
| COC1=C(F)C1Br | 0.48 |